Loss of methylamine, calculated (electronic energies, gas phase; products apart; closed-shell steps only; ±3 kJ/mol)

barrier, reaction energy in kJ/mol
CN[C@@](O)(CO)[C@H](C)F | CC(F)C(=O)CO.CN | 181 | 53
CC[Si](C)(C)C(C)NC | C=C[Si](C)(C)CC.CN | 279 | 68
CNN(C)C(C)(C)OC | C=NC(C)(C)OC.CN | 286 | -19
CNOCCCOC | CN.COCCC=O | 307 | -111